Loss of acetone: 6 computed examples (gas phase, electronic energies; products apart; closed-shell steps only)

(reaction energy; kJ/mol)
C=C(C)O/C(O)=C\PCl → CC(C)=O.O=C=CPCl: -16 ± 3
CC(C)(O)C(C)(F)N=S → C/C(F)=N/S.CC(C)=O: -39 ± 9
CC(C)(O)C(C)(F)N=S → C/C(F)=N\S.CC(C)=O: -27 ± 9
CC(C)N=C=C(N)C(C)(C)O → CC(C)=O.CC(C)N=C=CN: 61 ± 3
CC(C)(F)O/C(=C/N)CCl → CC(C)=O.N/C=C(/F)CCl: 60 ± 3
CCC(CN)C(C)(C)O → CC(C)=O.CCCCN: 48 ± 3